Reactions found by calculation (gas phase, electronic energies; products apart; closed-shell steps only)

CC1=C=[N:1][CH2:2][O:3][C:4]1(C)C → CC(C#[N:1])=[C:4](C)C.[CH2:2]=[O:3] (retro-[4+2] cycloaddition): broken N1-C2, O3-C4; energy change -121 ± 3 kJ/mol, Ea = 37 ± 3 kJ/mol

C[C:1]1=C=N[CH2:2][O:3][C:4]1(C)C → C[C:1]#CN=[CH2:2].C[C:4](C)=[O:3] (retro-[4+2] cycloaddition): broken C1-C4, C2-O3; energy change 15 ± 3 kJ/mol, Ea = 125 ± 3 kJ/mol

F[C@@H]1C(=[CH2:1])[C@]12CP[NH:2]2 → FC1[C-]2C13CP[NH+:2]3[CH2:1]2 (ring closure (ring of 4)): formed C1-N2; energy change 236 ± 2 kJ/mol, Ea = 264 ± 2 kJ/mol

C=C1[C@@H:1](F)[C@@:2]12CP[NH:3]2 → C=C1[C:1](F)=[C:2]1CP[NH2:3] (rearrangement): broken C1-H4, C2-N3; formed N3-H4; energy change 15 ± 2 kJ/mol, Ea = 273 ± 2 kJ/mol

CCC[N:1]([CH3:2])[N:3]=O → CCC[N:1]=[CH2:2].O=[NH:3] (fragmentation): broken N1-N3, C2-H4; formed N3-H4; energy change 146 ± 9 kJ/mol, Ea = 259 ± 2 kJ/mol

CC[CH2:1][N:2](C)[N:3]=O → CC/[CH:1]=[N:2]\C.O=[NH:3] (fragmentation): broken C1-H4, N2-N3; formed N3-H4; energy change 148 ± 9 kJ/mol, Ea = 260 ± 2 kJ/mol

C[N:1](CC[CH3:3])[N:2]=O → C[NH:1]CC[CH2:3][N:2]=O (rearrangement): broken N1-N2, C3-H4; formed N1-H4, N2-C3; energy change 57 ± 2 kJ/mol, Ea = 349 ± 2 kJ/mol

C[N:2]([CH2:1][CH2:4]C)[N:3]=O → C/[N:2]=[N+:3](\[O-])[CH:4](C)[CH3:1] (rearrangement): broken C1-N2, C4-H5; formed C1-H5, N3-C4; energy change -1 ± 2 kJ/mol, Ea = 360 ± 2 kJ/mol

C[N:2](N=O)[CH2:1][CH2:3]C → C[CH:3]=[CH2:1].C[NH:2]N=O (loss of propene): broken C1-N2, C3-H4; formed N2-H4; energy change 92 ± 2 kJ/mol, Ea = 365 ± 2 kJ/mol